Computed reactions, easiest found (gas phase, electronic energies; reactants and products apart; from a machine-learned potential)

# C[C@@H](O)O[C@H](N)C=S

| product | reaction energy (kcal/mol) | barrier (kcal/mol) | kind |
|---|---|---|---|
| C[C@@H]1O[C@H](N)[C@@H](S)O1 | -11.6 ± 0.6 | 30.4 ± 0.6 |  |
| CC(=O)O.N/C=C/S | -12.4 ± 0.6 | 31.9 ± 0.6 | loss of acetic acid |
| CC=O.NC(O)C=S | 10.4 ± 0.6 | 47.1 ± 0.6 | loss of acetaldehyde |
| CC(O)O.N=CC=S | 12.6 ± 0.6 | 53.4 ± 0.6 |  |
| CC(O)O.NC=C=S | 22.1 ± 0.6 | 63.7 ± 0.6 |  |
| C=COC(N)C=S.O | 20.9 ± 0.6 | 68.8 ± 0.6 | loss of water |

---

# CNC(C)(CO)C(=O)C1C=C1

| product | reaction energy (kcal/mol) | barrier (kcal/mol) | kind |
|---|---|---|---|
| C#CCC(=O)C(C)(CO)NC | -16.2 ± 0.8 | 51.8 ± 0.8 |  |
| C/C(CO)=C(/O)C1C=C1.C=N | 29.3 ± 0.8 | 68.1 ± 0.8 |  |
| C/N=C(/C)CO.C1=CC1.[C-]#[O+] | 29.9 ± 0.8 | 82.3 ± 0.9 |  |

---

# CC1=CN(C)PCC1=O

| product | reaction energy (kcal/mol) | barrier (kcal/mol) | kind |
|---|---|---|---|
| CC1C=[N+](C)[P-]CC1=O | 20.8 ± 0.6 | 33.1 ± 0.7 | hydrogen shift |
| C=PN(C)/C=C(/C)C=O | 26.5 ± 0.6 | 62.0 ± 2.1 |  |
| C/N=C/C(C)=C=O.C=P | 56.9 ± 0.6 | 66.0 ± 0.6 | retro-[4+2] cycloaddition |
| CC1=CN(C)P2CC12O | 16.7 ± 0.6 | 70.6 ± 2.1 |  |

---

# CCO[C@@H](O)[C@H](CCl)CC=S

| product | reaction energy (kcal/mol) | barrier (kcal/mol) | kind |
|---|---|---|---|
| CCO[C@H]1O[C@@H](S)C[C@H]1CCl | -10.4 ± 0.8 | 30.1 ± 0.8 |  |
| CCO.O=CC(CCl)CC=S | 16.8 ± 0.8 | 43.9 ± 0.8 | loss of ethanol |
| CCOC(O)/C(=C/Cl)CCS | 0.4 ± 0.8 | 58.9 ± 0.8 |  |
| CCO[C@@H](O)[C@@H](/C=C/S)CCl | 1.8 ± 0.8 | 66.5 ± 0.8 | [1,3] hydrogen shift |
| CCOC=O.S=CCCCCl | 0.6 ± 0.8 | 82.1 ± 0.8 |  |
| CCO[C@@H](O)[C@H](Cl)CCC=S | 0.3 ± 0.8 | 82.3 ± 0.8 |  |

---

# O=C1SC1Br.O=C=C1OCP1

| product | reaction energy (kcal/mol) | barrier (kcal/mol) | kind |
|---|---|---|---|
| O=C(OC1=C(Br)S1)C1OCP1 | 2.0 ± 0.8 | 39.6 ± 0.8 | addition |

---

# CCC1=NC(C)(N)COP1

| product | reaction energy (kcal/mol) | barrier (kcal/mol) | kind |
|---|---|---|---|
| CCC1=NC(C)([NH3+])CO[P-]1 | 25.9 ± 0.7 | 33.3 ± 0.7 | [1,5] hydrogen shift |
| CC[C@@H]1N2P1OC[C@]2(C)N | -1.1 ± 0.7 | 51.5 ± 2.1 |  |
| CCC(=N)POCC(C)=N | 15.2 ± 0.7 | 54.6 ± 0.7 |  |
| C=O.CCC(=P)/N=C(\C)N | 36.7 ± 0.7 | 60.6 ± 0.7 | retro-[4+2] cycloaddition |
| CC.CC1(N)COP=C=N1 | 50.5 ± 0.7 | 83.9 ± 0.7 | loss of ethane |
| CC/C(=N/C(C)=N)POC | 16.1 ± 0.7 | 86.3 ± 0.8 |  |